Loss of water, calculated (electronic energies, gas phase; products apart; closed-shell steps only)

(barrier, reaction energy; kcal/mol)
O[C@H]1[SiH2]CC[C@@H]2C[C@@]21Cl → Cl[C@@]12C=[SiH]CC[C@@H]1C2.O: 66.1 ± 0.6, 28.9 ± 0.6
O=C1ON=CC(O)(O)O1 → O.O=c1cnoc(=O)o1: 45.0 ± 0.6, 4.6 ± 0.6
NC(O)(CBr)C(F)(F)F → N/C(=C\Br)C(F)(F)F.O: 64.4 ± 0.6, 15.0 ± 0.6
C[C@H](Cl)[C@H](O)NO → CC(Cl)/C=N/O.O: 60.5 ± 0.5, 5.4 ± 0.5
Nc1ccc(C(N)(O)CC=O)cc1 → N/C(=C/C=O)c1ccc(N)cc1.O: 54.7 ± 0.9, 6.9 ± 0.9
C=NCN(O)C(=C)C=N → C=N/C=N\C(=C)C=N.O: 62.3 ± 0.6, -26.5 ± 0.6
CCCC(N)(O)N(C)C → CCCC(=N)N(C)C.O: 36.0 ± 0.6, 3.2 ± 0.6
CC(=O)CC(N)(O)C(C)(C)C → CC(=O)CC(=N)C(C)(C)C.O: 52.4 ± 0.8, 14.8 ± 0.8
NC(O)(CC=O)C(=O)O → N=C(CC=O)C(=O)O.O: 60.6 ± 0.6, 12.7 ± 0.6
CC(N)(O)c1ccc(Cl)cc1 → CC(=N)c1ccc(Cl)cc1.O: 52.7 ± 0.8, 9.4 ± 0.8
CC(N)(O)CN → CC(=N)CN.O: 53.0 ± 0.4, 14.3 ± 0.4
NC(N)(O)/C(Br)=C\F → N=C(N)/C(Br)=C\F.O: 44.3 ± 0.6, 4.6 ± 0.6
CC(N)(O)CCO → CC(=N)CCO.O: 53.5 ± 0.5, 8.8 ± 0.5
NC(O)CF → N=CCF.O: 60.9 ± 0.3, 15.5 ± 0.3
C[Si](C)(C)CC(N)O → C[Si](C)(C)/C=C/N.O: 54.4 ± 0.6, 11.8 ± 0.6
CC(N)(O)Cc1ccccc1 → C=C(N)Cc1ccccc1.O: 59.6 ± 0.8, 17.1 ± 0.8
CC(C)CC(N)(O)CN → CC(C)CC(=N)CN.O: 54.2 ± 0.6, 12.7 ± 0.6
CS(=O)(=O)CC(N)(O)CCl → CS(=O)(=O)CC(=N)CCl.O: 59.2 ± 0.7, 13.8 ± 0.7
NC(O)(CO)CC1CC1 → N=C(CO)CC1CC1.O: 55.8 ± 0.6, 11.8 ± 0.6
CC(N)CC#CC(O)(O)C=O → CC(N)CC#CC(=O)C=O.O: 44.8 ± 0.8, 8.1 ± 0.8
C=CCC(N)O → C=CCC=N.O: 58.1 ± 0.4, 14.5 ± 0.4
CC(C)(C)C(N)(O)CCC#N → CC(C)(C)C(=N)CCC#N.O: 52.5 ± 0.8, 9.7 ± 0.8
N#CCC(N)(O)C(F)F → N#C/C=C(\N)C(F)F.O: 56.8 ± 0.6, 11.4 ± 0.6
NC(O)(S)Cc1ccco1 → N=C(S)Cc1ccco1.O: 54.2 ± 0.7, 9.8 ± 0.7
NC(O)COc1ccccc1 → N=CCOc1ccccc1.O: 59.6 ± 0.8, 16.0 ± 0.8